Lowest calculated barriers found (gas phase, no zero-point energy; reactants and products apart; closed-shell steps only)

S=COC1CO1.[SiH3]C1=C2CN12
1. [SiH3]C1=NC[C@@]12S[C@@H]2O[C@@H]1CO1; barrier -0.09 ± 0.03 eV   ΔE = -3.31 ± 0.03 eV
2. [SiH3][C@@]1([C@H]([S-])O[C@@H]2CO2)C2=[N+]1C2; barrier 0.88 ± 0.04 eV   ΔE = 0.02 ± 0.04 eV

C=NC(C)(Cl)/C=C/C
1. C=NC(C)=C=CC.Cl; barrier 1.91 ± 0.02 eV   ΔE = 1.37 ± 0.02 eV
2. C#N.CC/C=C(/C)Cl; barrier 2.07 ± 0.02 eV   ΔE = 0.17 ± 0.02 eV
3. CC1=NC[C@@H](C)[C@@H]1Cl; barrier 2.15 ± 0.03 eV   ΔE = -0.98 ± 0.02 eV
4. C[C@@H]1CN2[C@H]1[C@]2(C)Cl; barrier 2.65 ± 0.09 eV   ΔE = 0.79 ± 0.02 eV
5. C#CC.C/N=C(\C)Cl; barrier 3.05 ± 0.02 eV   ΔE = 1.55 ± 0.02 eV

CP(C)CC=N.O=CC1(F)NS1
1. CP(C)C/C=N/[C@@]1(F)NS[C@H]1O; barrier 0.95 ± 0.04 eV   ΔE = -1.13 ± 0.04 eV
2. CP(C)C/C=N/[C@@H](O)[C@]1(F)NS1; barrier 1.04 ± 0.04 eV   ΔE = -0.78 ± 0.04 eV

C=C1OC(O)C1=C
1. C=C(O)C(=C)C=O; barrier 1.72 ± 0.01 eV   ΔE = -0.72 ± 0.01 eV
2. C=C=C=C.O=CO; barrier 3.17 ± 0.01 eV   ΔE = 0.70 ± 0.01 eV

C=N/C(Cl)=N\OC#CCl
1. C=N/C(Cl)=N\C(Cl)=C=O; barrier 0.74 ± 0.09 eV   ΔE = -3.16 ± 0.03 eV

C=C(F)C(C)C#N
1. C[C@@]1(C#N)C[C@@H]1F; barrier 3.23 ± 0.02 eV   ΔE = 0.44 ± 0.02 eV
2. C=C=C(C)C#N.F; barrier 3.25 ± 0.02 eV   ΔE = 1.05 ± 0.02 eV
3. C#CC(C)C#N.F; barrier 3.36 ± 0.02 eV   ΔE = 1.28 ± 0.02 eV
4. C=C(F)C1(C)C=N1; barrier 3.39 ± 0.09 eV   ΔE = 1.76 ± 0.02 eV
5. C[C@@]1(F)C[C@H]1C#N; barrier 3.78 ± 0.09 eV   ΔE = 0.23 ± 0.02 eV
6. CC1[C]NC=C1F; barrier 4.34 ± 0.02 eV   ΔE = 1.82 ± 0.02 eV
7. CC1C(=N)C=C1F; barrier 4.58 ± 0.02 eV   ΔE = 0.94 ± 0.02 eV
8. C=C(F)C1CC1=N; barrier 4.98 ± 0.02 eV   ΔE = 1.63 ± 0.02 eV

CC(C)C1(O)CCCC1=N
1. C=CC.NC1=C(O)CCC1; barrier 2.77 ± 0.03 eV   ΔE = 1.24 ± 0.03 eV
2. CC(C)C1=CCCC1=N.O; barrier 3.21 ± 0.03 eV   ΔE = 0.36 ± 0.03 eV
3. CC(C)C1(O)CCC=C1N; barrier 3.32 ± 0.03 eV   ΔE = 0.09 ± 0.03 eV
4. CCCC(=N)C(=O)C(C)C; barrier 3.73 ± 0.03 eV   ΔE = 0.21 ± 0.03 eV
5. CCC.N=C1CCCC1=O; barrier 3.91 ± 0.03 eV   ΔE = 0.61 ± 0.03 eV
6. C=CC(O)(C(=C)N)C(C)C; barrier 4.12 ± 0.09 eV   ΔE = 1.07 ± 0.03 eV
7. CCCC(O)(C#N)C(C)C; barrier 4.34 ± 0.03 eV   ΔE = 0.11 ± 0.03 eV

N=CC1=COC1(O)Cl
1. N=C/C(C=O)=C(/O)Cl; barrier 0.83 ± 0.02 eV   ΔE = -1.44 ± 0.02 eV
2. NC=C=COC(=O)Cl; barrier 2.09 ± 0.03 eV   ΔE = -0.44 ± 0.02 eV